Calculated reactions (electronic energies, gas phase; relative to separate molecules; closed-shell steps only; from a machine-learned potential)

CP(C)C.N#CC1=CC1

| product | barrier (kcal/mol) | kind |
|---|---|---|
| C=C(C#N)CCP(C)C | 64.6 ± 0.7 |  |


CC(=O)C1=CC1.CP(C)C

| product | barrier (kcal/mol) | kind |
|---|---|---|
| CC(=O)C1(CP(C)C)CC1 | 46.1 ± 2.1 | addition |
| C/C(O)=C1\CC1CP(C)C | 55.0 ± 0.7 | addition |
| CC(=O)[C@@H]1C[C@H]1CP(C)C | 66.1 ± 0.7 | addition |


C1=CC1.CP(C)C

| product | barrier (kcal/mol) | kind |
|---|---|---|
| CP(C)CC1CC1 | 77.0 ± 0.5 | addition |
| C=CCCP(C)C | 77.2 ± 0.5 |  |